Isomers by computed energy, kcal/mol (electronic energies, gas phase; best shapes found; ±0.6 kcal/mol)

| isomer | energy |
|---|---|
| CCC1(Cl)CCC(=S)C1 | 0.0 |
| CCC1(CCl)CCC1=S | 21.6 |
| C/C=C(/CCl)CCC=S | 23.4 |
| CC/C(=C/Cl)CCC=S | 23.8 |
| CC/C(=C\Cl)CCC=S | 24.5 |
| CCC1(CCl)CC=C1S | 26.9 |

---

| isomer | energy |
|---|---|
| C/C(Br)=C/C(=O)NN | 0.0 |
| C/C(Br)=C\C(O)=N\N | 6.1 |
| CC(Br)=C=C(O)NN | 35.3 |

---

| isomer | energy |
|---|---|
| C=CC(O)/C(C)=C/NS | 0.0 |
| C=CC(O)/C(C)=C\NS | 0.2 |
| C=CC(O)C(=C)CNS | 5.6 |
| C=C(CNS)O/C=C\C | 8.3 |
| C=C[C@H]1O[C@]1(C)CNS | 9.5 |
| C=C=CC(C)(O)CNS | 12.1 |

---

| isomer | energy |
|---|---|
| CC[C@H](C=O)[C@H](C)C=O | 0.0 |
| CCC1=C(C)C(O)OC1 | 0.0 |
| CC/C(CO)=C(\C)C=O | 8.1 |
| CCC(=C\O)/C(C)=C\O | 11.7 |
| CCC1(/C(C)=C\O)CO1 | 21.4 |
| C/C(=C\O)C1(CO)CC1 | 23.3 |
| CCC1(CO)OC=C1C | 27.6 |